Computed barriers for different R in [R]C=CC with formic acid (addition) (electronic energies, gas phase; relative to separate molecules; lowest routes found; ±0.5 kcal/mol)

R = fluoromethyl: C/C=C/CF.O=CO → CC(CCF)OC=O

barrier, kcal/mol
C/C=C/CF.O=CO → CC(CCF)OC=O: 33
C=CC.O=CO → CC(C)OC=O: 32
C/C=C/C(=O)OC.O=CO → COC(=O)CC(C)OC=O: 30
C/C=C/c1ccco1.O=CO → CC(Cc1ccco1)OC=O: 36
C/C=C/[Si](C)(C)C.O=CO → CC(C[Si](C)(C)C)OC=O: 28
C/C=C/C(C)C.O=CO → CC(C)CC(C)OC=O: 33